Computed activation energies (gas phase, electronic energies; relative to separate molecules; from a machine-learned potential)

{"reactant": "O=C1C=C(Cl)C(=O)O1.O=[O+][O-]", "reactions_kj_mol": [{"product": "O=C1OC(=O)[C@]2(Cl)OOO[C@H]12", "barrier": 38, "error": 3, "type": "[3+2] cycloaddition"}]}

{"reactant": "B/C(C)=C(\\C)CN", "reactions_kj_mol": [{"product": "C=C(C)C1(C)[BH2-][NH2+]1", "barrier": 224, "error": 2}, {"product": "BC(=C)C(=C)C.N", "barrier": 239, "error": 2, "type": "loss of ammonia"}, {"product": "B/C(C)=C/C.C=N", "barrier": 293, "error": 9}]}

{"reactant": "O=C1C=C(S)C(=O)O1.c1ccoc1", "reactions_kj_mol": [{"product": "O=C1OC(=O)[C@@]2(S)[C@H]3C=C[C@H](O3)[C@@H]12", "barrier": 82, "error": 4, "type": "[4+2] cycloaddition"}, {"product": "O=C1OC(=O)[C@H]([C@H]2C=COC2)C1=S", "barrier": 118, "error": 4, "type": "addition"}, {"product": "O=C1O[C@]2(C=C1S)O[C@H]1C=C[C@@H]2O1", "barrier": 133, "error": 4, "type": "[4+2] cycloaddition"}, {"product": "O=C1OC(=O)C(C2C=CCO2)=C1S", "barrier": 193, "error": 4, "type": "addition"}, {"product": "O=C1OC2=C[C@]1(S)[C@@H]1OC=C[C@@H]1O2", "barrier": 285, "error": 4, "type": "[4+2] cycloaddition"}]}